Isomers, calculated energies in kcal/mol (gas phase, no zero-point energy; best shapes found; machine-learned potential, ±0.4 kcal/mol)

isomer,energy
C=C(OB(O)O)C(O)B(O)O,0.0
O=C(CB(O)O)C(O)B(O)O,21.4
O=C(CB(O)O)[OH+]/[B-](O)=C\O,84.3

---

isomer,energy
C/N=C(/N)CS,0.0
N=C(CN)CS,1.8
NC1(CS)CN1,15.3
[CH2-]/[NH+]=C(\N)CS,38.0
[CH2-]/[NH+]=C(/N)CS,41.2

---

isomer,energy
CC12CCN1NCN2,0.0
C/N=C(\C)CCN=N,4.4
C=NC1(C)CCN1N,12.2

---

isomer,energy
C=C1CC(=C)CC(C)(C)C1,0.0
C=C(C)CC(=C)CC(=C)C,21.6
CC1(C)C[C@]23CC[C@@]2(C1)C3,28.2
C=C1C[C@@H]2CC[C@@](C)(C1)C2,73.2